Loss of acetone, calculated (gas phase, no zero-point energy; products apart; closed-shell steps only; from a machine-learned potential, ±3 kJ/mol)

(reaction energy, barrier; kJ/mol)
C=C(C)ON(CC)CS → CC(C)=O.CC/N=C\S: -139, 141
CC(=O)SC(C)CN → CC(C)=O.NCC=S: 126, 390
C=C(C)ON(CC)CS → C/C=N\CS.CC(C)=O: -118, 138
C=C(C)ON(CC)CS → C/C=N/CS.CC(C)=O: -130, 135
C#C/C=N/OC(=C)C → C#CC#N.CC(C)=O: -164, 120
C=C(C)ON(CC)CS → CC(C)=O.CC/N=C/S: -139, 131